Substituent effects on [R]C=C with formonitrile oxide ([3+2] cycloaddition), computed (gas phase, no zero-point energy; relative to separate molecules; lowest routes found; ±2 kJ/mol)

R = trifluoromethyl: C#[N+][O-].C=CC(F)(F)F → FC(F)(F)C1C=NOC1

barrier relative to R = H, reaction energy (kJ/mol)
- H  0  -191
- silyl  -4  -183
- trifluoromethyl  1  -186
- 2-hydroxyethyl  12  -181
- propargyl  5  -187
(R = H: 49 kJ/mol)